Calculated reactions, lowest barriers found (gas phase, no zero-point energy; reactants and products apart; closed-shell steps only; from a machine-learned potential)

Reactant: CO[C@@H]1N[C@H]1Cl.OC(O)=C1CO1
Product: C=C(O)C(=O)O.CO[C@@H]1N[C@H]1Cl
Barrier: 13.2 ± 2.2 kcal/mol
Reaction energy: -61.4 ± 0.8 kcal/mol

Reactant: CS[C@@]12N[C@]1(CN)C[C@@H]2C
Product: CSC1=[NH+][C-](CN)CC1C
Barrier: 37.6 ± 2.1 kcal/mol
Reaction energy: -2.0 ± 0.7 kcal/mol

Reactant: CS[C@@]12N[C@]1(CN)C[C@@H]2C
Product: CN[C@]1(CN)C[C@H](C)C1=S
Barrier: 73.5 ± 0.7 kcal/mol
Reaction energy: -10.0 ± 0.7 kcal/mol

Reactant: CCSC(N)=S.N=C/C=C/ON
Product: CCSC(=N)SC(N)/C=C/ON
Barrier: 9.5 ± 0.9 kcal/mol
Reaction energy: -3.2 ± 0.8 kcal/mol

Reactant: CCSC(N)=S.N=C/C=C/ON
Product: CCS[C@@]1(N)NC=C[C@@H](ON)S1
Barrier: 31.8 ± 0.8 kcal/mol
Reaction energy: -10.8 ± 0.8 kcal/mol

Reactant: CCSC(N)=S.N=C/C=C/ON
Product: CCS[C@@H](N)S[C@H](C=C=N)ON
Barrier: 54.5 ± 0.8 kcal/mol
Reaction energy: +13.8 ± 0.8 kcal/mol

Reactant: N[C@@]12CCO[C@@H](C1)S2
Product: [NH2+]=C1CCOC([S-])C1
Barrier: 21.2 ± 0.6 kcal/mol
Reaction energy: +18.5 ± 0.6 kcal/mol

Reactant: N[C@@]12CCO[C@@H](C1)S2
Product: NC1=CCOC(S)C1
Barrier: 33.8 ± 0.6 kcal/mol
Reaction energy: -2.1 ± 0.6 kcal/mol

Reactant: N[C@@]12CCO[C@@H](C1)S2
Product: C=COCCC(N)=S
Barrier: 48.2 ± 0.6 kcal/mol
Reaction energy: +1.2 ± 0.6 kcal/mol

Reactant: F[C@@]12O[C@@H]1P2
Product: O=C(F)C=P
Barrier: 8.7 ± 0.4 kcal/mol
Reaction energy: -66.5 ± 0.4 kcal/mol

Reactant: F[C@@]12O[C@@H]1P2
Product: O=CC(F)=P
Barrier: 18.7 ± 0.3 kcal/mol
Reaction energy: -46.8 ± 0.4 kcal/mol

Reactant: C/C=C/COC1COC1
Product: C=CCC.O=C1COC1
Barrier: 46.3 ± 0.4 kcal/mol
Reaction energy: +2.9 ± 0.4 kcal/mol

Reactant: C/C=C/COC1COC1
Product: C[C@@H]1CCO[C@@H]2CO[C@@H]12
Barrier: 66.6 ± 2.0 kcal/mol
Reaction energy: -10.9 ± 0.4 kcal/mol

Reactant: C/C=C/COC1COC1
Product: C/C=C/CO[C-]1C[OH+]C1
Barrier: 90.0 ± 0.4 kcal/mol
Reaction energy: +88.9 ± 0.4 kcal/mol

Reactant: CCCC(CC=O)NCN
Product: CCCC(/C=C\O)NCN
Barrier: 45.7 ± 0.7 kcal/mol
Reaction energy: +4.1 ± 0.7 kcal/mol

Reactant: CCCC(CC=O)NCN
Product: C=NC(CC=O)CCC.N
Barrier: 56.7 ± 0.7 kcal/mol
Reaction energy: +12.0 ± 0.7 kcal/mol

Reactant: CCCC(CC=O)NCN
Product: C=N.CCCC(N)CC=O
Barrier: 57.4 ± 0.7 kcal/mol
Reaction energy: +19.2 ± 0.7 kcal/mol

Reactant: CCCC(CC=O)NCN
Product: CCCC(C)NCNC=O
Barrier: 82.0 ± 0.7 kcal/mol
Reaction energy: -15.6 ± 0.7 kcal/mol

Reactant: CCCC(CC=O)NCN
Product: CCC.NCN/C=C\C=O
Barrier: 95.4 ± 0.7 kcal/mol
Reaction energy: +5.9 ± 0.7 kcal/mol

Reactant: CCCC(CC=O)NCN
Product: CCC.NC/N=C/CC=O
Barrier: 102.7 ± 0.7 kcal/mol
Reaction energy: +16.3 ± 0.7 kcal/mol

Reactant: C=C(C#CC)OC(C)CC
Product: C=CCC.CC#CC(C)=O
Barrier: 47.5 ± 0.4 kcal/mol
Reaction energy: +8.3 ± 0.4 kcal/mol

Reactant: C=C(C#CC)OC(C)CC
Product: C=C(O)C#CC.C=CCC
Barrier: 67.0 ± 0.4 kcal/mol
Reaction energy: +18.4 ± 0.4 kcal/mol

Reactant: C=C(O)NC(=O)OCC(C)C
Product: C=C=O.CC(C)COC(=N)O
Barrier: 34.5 ± 0.8 kcal/mol
Reaction energy: +35.6 ± 0.8 kcal/mol

Reactant: C=C(O)NC(=O)OCC(C)C
Product: C=C=O.CC(C)COC(N)=O
Barrier: 55.4 ± 0.8 kcal/mol
Reaction energy: +16.5 ± 0.8 kcal/mol

Reactant: C=C(O)NC(=O)OCC(C)C
Product: C=C(O)N=C=O.CC(C)CO
Barrier: 57.6 ± 0.8 kcal/mol
Reaction energy: +29.6 ± 0.8 kcal/mol

Reactant: C=C(O)NC(=O)OCC(C)C
Product: C/C(O)=N/C(=O)OCC(C)C
Barrier: 57.7 ± 0.8 kcal/mol
Reaction energy: -9.9 ± 0.8 kcal/mol

Reactant: C=C(O)NC(=O)OCC(C)C
Product: C=C([OH2+])/N=C(\[O-])OCC(C)C
Barrier: 62.8 ± 0.8 kcal/mol
Reaction energy: +60.5 ± 0.8 kcal/mol

Reactant: C=C(O)NC(=O)OCC(C)C
Product: CC(C)COC(=O)CC(=N)O
Barrier: 63.8 ± 0.8 kcal/mol
Reaction energy: -3.3 ± 0.8 kcal/mol

Reactant: C=C(O)NC(=O)OCC(C)C
Product: C=C(C)C.C=C(O)NC(=O)O
Barrier: 73.6 ± 0.8 kcal/mol
Reaction energy: +13.7 ± 0.8 kcal/mol

Reactant: C=C(O)NC(=O)OCC(C)C
Product: C#CO.CC(C)COC(=N)O
Barrier: 83.5 ± 0.8 kcal/mol
Reaction energy: +69.2 ± 0.8 kcal/mol

Reactant: C[C@@]1(O)CC[C@H]1C[SiH2]S
Product: C/C(O)=C\C[SiH2]S.C=C
Barrier: 68.5 ± 2.1 kcal/mol
Reaction energy: +21.7 ± 0.6 kcal/mol

Reactant: C[C@@]1(O)CC[C@H]1C[SiH2]S
Product: CC(=O)CCCC[SiH2]S
Barrier: 73.9 ± 0.6 kcal/mol
Reaction energy: -15.3 ± 0.6 kcal/mol

Reactant: C[C@@]1(O)CC[C@H]1C[SiH2]S
Product: CC1=C(C[SiH2]S)CC1.O
Barrier: 74.1 ± 0.6 kcal/mol
Reaction energy: +15.1 ± 0.6 kcal/mol

Reactant: C[C@@]1(O)CC[C@H]1C[SiH2]S
Product: CCC(C[SiH2]S)C(C)=O
Barrier: 74.5 ± 0.6 kcal/mol
Reaction energy: -15.1 ± 0.6 kcal/mol

Reactant: C#CN[C@@H](Cl)[C@@H](C)F
Product: C#C/N=C/C(C)F.Cl
Barrier: 37.2 ± 0.6 kcal/mol
Reaction energy: +16.0 ± 0.6 kcal/mol

Reactant: C#CN[C@@H](Cl)[C@@H](C)F
Product: C#C/N=C\C(C)F.Cl
Barrier: 39.2 ± 0.6 kcal/mol
Reaction energy: +16.0 ± 0.6 kcal/mol

Reactant: C#CN[C@@H](Cl)[C@@H](C)F
Product: C[C@]1(F)C[C]N[C@H]1Cl
Barrier: 61.5 ± 2.1 kcal/mol
Reaction energy: -4.5 ± 0.6 kcal/mol

Reactant: C#CN[C@@H](Cl)[C@@H](C)F
Product: C#CNC(Cl)C=C.F
Barrier: 65.0 ± 0.6 kcal/mol
Reaction energy: +17.3 ± 0.6 kcal/mol

Reactant: C#CN[C@@H](Cl)[C@@H](C)F
Product: C#CN/C(Cl)=C\C.F
Barrier: 66.5 ± 0.6 kcal/mol
Reaction energy: +16.2 ± 0.6 kcal/mol

Reactant: C#CN[C@@H](Cl)[C@@H](C)F
Product: C=C=N[C@@H](Cl)[C@@H](C)F
Barrier: 75.5 ± 0.6 kcal/mol
Reaction energy: -12.7 ± 0.6 kcal/mol

Reactant: C#CN[C@@H](Cl)[C@@H](C)F
Product: C=C1C[C@@H](F)[C@H](Cl)N1
Barrier: 77.8 ± 2.1 kcal/mol
Reaction energy: -38.0 ± 0.6 kcal/mol

Reactant: C[C@@H](O)[C@@](C)(S)C(C)(C)C
Product: C=C(C(C)O)C(C)(C)C.S
Barrier: 59.8 ± 0.8 kcal/mol
Reaction energy: +17.5 ± 0.7 kcal/mol

Reactant: C[C@@H](O)[C@@](C)(S)C(C)(C)C
Product: CC(S)C(C)(C)C.CC=O
Barrier: 88.0 ± 0.7 kcal/mol
Reaction energy: +8.5 ± 0.7 kcal/mol